Calculated reactions, lowest barriers found (gas phase, no zero-point energy; products apart; closed-shell steps only; from a machine-learned potential)

{
 "reactant": "N#C/C(=C\\Cl)CN",
 "reactions_kcal_mol": [
  {
   "product": "C=N.N=C=C=CCl",
   "barrier": 66.2,
   "reaction_energy": 62.1,
   "error": 0.5
  },
  {
   "product": "C=C(C#N)C(N)Cl",
   "barrier": 72.9,
   "reaction_energy": -4.4,
   "error": 0.5,
   "type": "[1,3] shift of a group"
  },
  {
   "product": "N#CC1(CCl)CN1",
   "barrier": 80.8,
   "reaction_energy": 11.6,
   "error": 0.5
  },
  {
   "product": "C=N.N#C/C=C/Cl",
   "barrier": 81.9,
   "reaction_energy": 24.4,
   "error": 2.1
  },
  {
   "product": "Cl/C=C1\\[C]NNC1",
   "barrier": 87.2,
   "reaction_energy": 56.9,
   "error": 0.5
  },
  {
   "product": "N=C1NC/C1=C/Cl",
   "barrier": 94.2,
   "reaction_energy": 16.3,
   "error": 0.5
  }
 ]
}

{
 "reactant": "CC1CN(O)C=N1",
 "reactions_kcal_mol": [
  {
   "product": "CC1=NC=NC1.O",
   "barrier": 52.2,
   "reaction_energy": -30.2,
   "error": 2.1,
   "type": "loss of water"
  },
  {
   "product": "CC1C=NC=N1.O",
   "barrier": 57.0,
   "reaction_energy": -26.0,
   "error": 0.5,
   "type": "loss of water"
  },
  {
   "product": "CC1CN(O)[C]N1",
   "barrier": 72.0,
   "reaction_energy": 24.5,
   "error": 0.5,
   "type": "[1,2] hydrogen shift"
  },
  {
   "product": "[C-]#[N+]C(C)CNO",
   "barrier": 73.7,
   "reaction_energy": 18.2,
   "error": 0.5
  },
  {
   "product": "C=CCN(O)C=N",
   "barrier": 75.8,
   "reaction_energy": 15.0,
   "error": 0.5
  }
 ]
}

{
 "reactant": "N/N=C/[C@H](O)[C@@H]1CCO1",
 "reactions_kcal_mol": [
  {
   "product": "C=CC(O)/C=N/N.C=O",
   "barrier": 61.1,
   "reaction_energy": 13.5,
   "error": 0.6,
   "type": "retro-[2+2] cycloaddition"
  }
 ]
}